Lowest calculated barriers found (electronic energies, gas phase; products apart, ions in contact; machine-learned potential)

reaction, reaction energy, barrier (eV)
C=C1/C(=C(\C)Cl)C1C -> C=C(Cl)C1=C(C)C1C | 0.08 ± 0.03 | 2.00 ± 0.02
C=C1/C(=C(\C)Cl)C1C -> C=C/C(=C/C)C(=C)Cl | -1.03 ± 0.02 | 2.32 ± 0.09
C=C1/C(=C(\C)Cl)C1C -> C#C/C(CC)=C(\C)Cl | -0.60 ± 0.02 | 2.96 ± 0.09
CP1C=CON1 -> CP(=N)=CC=O | -0.78 ± 0.02 | 0.75 ± 0.02
CP1C=CON1 -> CP(N)C=C=O | -1.66 ± 0.02 | 4.71 ± 0.02
OC[N+]#C/C=C\CF -> C=O.[NH+]#C/C=C\CF | 0.42 ± 0.02 | 1.11 ± 0.02
OC[N+]#C/C=C\CF -> OC[N+]#C[C@@H]1C[C@H]1F | 0.54 ± 0.02 | 2.44 ± 0.02
OC[N+]#C/C=C\CF -> OC/N=C/[CH+]/C=C/F | 1.06 ± 0.02 | 2.49 ± 0.02
CC(C=C=CO)CO -> C/C=C\C=C/O.C=O | 0.09 ± 0.01 | 1.70 ± 0.01
CC(C=C=CO)CO -> C/C=C/C=C\O.C=O | 0.05 ± 0.01 | 1.72 ± 0.01
CC(C=C=CO)CO -> CC(/C=C\C=O)CO | -0.97 ± 0.01 | 2.19 ± 0.01
CC(C=C=CO)CO -> CC1C=C(CO)OC1 | -1.08 ± 0.01 | 2.70 ± 0.02
CC(C=C=CO)CO -> C#CCO.C=CCO | 1.34 ± 0.01 | 2.71 ± 0.01
CC(C=C=CO)CO -> CC1CO/C(=C/O)C1 | -1.02 ± 0.02 | 2.85 ± 0.02
CC(C=C=CO)CO -> C=C(C)C=C=CO.O | 0.28 ± 0.01 | 2.98 ± 0.01
CC(C=C=CO)CO -> C=O.CCC=C=CO | 0.85 ± 0.01 | 3.96 ± 0.01
C=N[C@@](F)(/N=C(\C)F)[C@H](C)Br -> C=N/C(=N/C(=C)F)C(C)Br.F | 0.93 ± 0.03 | 2.19 ± 0.03
FC(=S)OB1CCC1F -> FB1CCC1F.O=C=S | -1.17 ± 0.03 | 0.59 ± 0.03
FC(=S)OB1CCC1F -> O=BCCC(F)C(F)=S | -1.21 ± 0.03 | 2.36 ± 0.03